Lowest calculated barriers found (electronic energies, gas phase; relative to separate molecules; ±0.04 eV)

CS/C=C(/C)S.O=C1N=NC1O
* CS[C@@H](C(C)=S)N1NC(=O)[C@@H]1O, ΔE = -1.06 eV, barrier 0.51 eV
* CS[C@@H](C(C)=S)[C@]1(O)N=N[C@H]1O, ΔE = -0.77 eV, barrier 0.83 eV
* C=C(S)[C@@H](SC)N1N[C@H](O)C1=O, ΔE = -1.06 eV, barrier 0.90 eV
* CSCC(C)(S)N1N=C(O)C1=O, ΔE = -1.25 eV, barrier 1.38 eV